Computed reactions, easiest found (gas phase, electronic energies; relative to separate molecules; products apart, ions in contact)

{
 "reactant": "C#CC(F)(CCC)OC",
 "reactions_kj_mol": [
  {
   "product": "C=C=C(F)CCC.C=O",
   "reaction_energy": 76,
   "barrier": 226,
   "error": 3,
   "type": "loss of formaldehyde"
  },
  {
   "product": "C#C/C(F)=C/CC.CO",
   "reaction_energy": 95,
   "barrier": 328,
   "error": 3,
   "type": "loss of methanol"
  },
  {
   "product": "C#CC(=O)CCC.CF",
   "reaction_energy": 44,
   "barrier": 334,
   "error": 3,
   "type": "loss of fluoromethane"
  },
  {
   "product": "C#C/C(F)=C\\CC.CO",
   "reaction_energy": 95,
   "barrier": 335,
   "error": 3,
   "type": "loss of methanol"
  },
  {
   "product": "CCCC1(F)C=C1OC",
   "reaction_energy": 69,
   "barrier": 364,
   "error": 3
  },
  {
   "product": "C#C.CC/C=C(\\F)OC",
   "reaction_energy": 121,
   "barrier": 367,
   "error": 3,
   "type": "loss of acetylene"
  },
  {
   "product": "CCCC=C=C(F)OC",
   "reaction_energy": 24,
   "barrier": 378,
   "error": 9,
   "type": "[1,3] shift of a group"
  }
 ]
}

* * *

{
 "reactant": "C=NC(O)CCCC",
 "reactions_kj_mol": [
  {
   "product": "C=N.CCCCC=O",
   "reaction_energy": 59,
   "barrier": 193,
   "error": 2
  },
  {
   "product": "C/N=C/O.C=CCC",
   "reaction_energy": 58,
   "barrier": 217,
   "error": 2
  },
  {
   "product": "C=N/C=C\\CCC.O",
   "reaction_energy": 54,
   "barrier": 313,
   "error": 2,
   "type": "loss of water"
  },
  {
   "product": "C=NC=O.CCCC",
   "reaction_energy": 48,
   "barrier": 364,
   "error": 2
  }
 ]
}

* * *

{
 "reactant": "ClC1=CCCC1.O/C=C(/F)S",
 "reactions_kj_mol": [
  {
   "product": "OC(C(F)=S)C1(Cl)CCCC1",
   "reaction_energy": -138,
   "barrier": 70,
   "error": 3,
   "type": "addition"
  },
  {
   "product": "O[C@H](C(F)=S)[C@@H]1CCC[C@H]1Cl",
   "reaction_energy": -142,
   "barrier": 72,
   "error": 3,
   "type": "addition"
  },
  {
   "product": "O=CC(F)(S)C1(Cl)CCCC1",
   "reaction_energy": -127,
   "barrier": 128,
   "error": 3,
   "type": "addition"
  },
  {
   "product": "O[C@H]([C@H](F)S)[C@]1(Cl)C=CCC1",
   "reaction_energy": -108,
   "barrier": 166,
   "error": 3,
   "type": "addition"
  }
 ]
}

* * *

{
 "reactant": "C#CC(S)C=C",
 "reactions_kj_mol": [
  {
   "product": "C#C[C@H]1S[C@H]1C",
   "reaction_energy": -29,
   "barrier": 226,
   "error": 2
  },
  {
   "product": "C#C[C@H]1S[C@@H]1C",
   "reaction_energy": -29,
   "barrier": 232,
   "error": 2
  },
  {
   "product": "C=CC1SC1=C",
   "reaction_energy": -55,
   "barrier": 260,
   "error": 2
  },
  {
   "product": "SC1=CCC=C1",
   "reaction_energy": -160,
   "barrier": 273,
   "error": 2
  },
  {
   "product": "C#C.C=C=CS",
   "reaction_energy": 152,
   "barrier": 293,
   "error": 2,
   "type": "loss of acetylene"
  },
  {
   "product": "C1=CC2[SH+][C-]2C1",
   "reaction_energy": 107,
   "barrier": 307,
   "error": 2
  }
 ]
}

* * *

{
 "reactant": "BrC1=C(Br)OCC1",
 "reactions_kj_mol": [
  {
   "product": "O=C(Br)C1(Br)CC1",
   "reaction_energy": -18,
   "barrier": 208,
   "error": 9,
   "type": "[1,3] shift of a group"
  }
 ]
}

* * *

{
 "reactant": "BrN1C=CO1.C1[SiH2]S1",
 "reactions_kj_mol": [
  {
   "product": "O=C/C=N/[S+]1C[SiH2]1.[Br-]",
   "reaction_energy": -174,
   "barrier": 62,
   "error": 3
  }
 ]
}

* * *

{
 "reactant": "CCSN.N[C@H]1S[C@@H]1P",
 "reactions_kj_mol": [
  {
   "product": "CCSN[C@H](N)[C@@H](P)S",
   "reaction_energy": -66,
   "barrier": 96,
   "error": 3
  },
  {
   "product": "C[C@@H](SN)[C@H](N)[C@@H](P)S",
   "reaction_energy": -72,
   "barrier": 206,
   "error": 3
  }
 ]
}

* * *

{
 "reactant": "CC1(P)CCO1.O=NCC#CO",
 "reactions_kj_mol": [
  {
   "product": "CC1(P)CCO1.O=C=CCN=O",
   "reaction_energy": -130,
   "barrier": 73,
   "error": 4,
   "type": "hydrogen shift, carried by another molecule"
  }
 ]
}